Easiest reactions found, calculated (electronic energies, gas phase; products apart; from a machine-learned potential, ±3 kJ/mol)

reaction, barrier, reaction energy (kJ/mol)
C=C(N)OC(C)(O)CN >> CC(=O)CN.CC(N)=O  88  -59
C=C(N)OC(C)(O)CN >> C=C(O)CN.CC(N)=O  168  -17
C=C(N)OC(C)(O)CN >> C/C(O)=C/N.CC(N)=O  172  -34
C=C(N)OC(C)(O)CN >> C/C(O)=C\N.CC(N)=O  172  -11
C=C(N)OC(C)(O)CN >> C=C(N)O.CC(=O)CN  191  40
C=C(N)OC(C)(O)CN >> CC(=N)OC(C)(O)CN  260  -53
C=C(N)OC(C)(O)CN >> C=C=N.CC(O)(O)CN  265  88
C=C(N)OC(C)(O)CN >> C=C(N)OC(=C)CN.O  276  104